Easiest reactions found, calculated (gas phase, no zero-point energy; products apart; from a machine-learned potential, ±0.02 eV)

{
 "reactant": "CNPC#CCCO",
 "reactions_ev": [
  {
   "product": "C=N.OCCC=C=P",
   "barrier": 2.0,
   "reaction_energy": 1.27
  },
  {
   "product": "C=C=CPNC.C=O",
   "barrier": 2.07,
   "reaction_energy": 1.1,
   "type": "loss of formaldehyde"
  },
  {
   "product": "CNP=C=CCCO",
   "barrier": 2.23,
   "reaction_energy": -0.04,
   "type": "[1,3] hydrogen shift"
  },
  {
   "product": "C=CC#CPNC.O",
   "barrier": 3.07,
   "reaction_energy": 0.58,
   "type": "loss of water"
  },
  {
   "product": "CNP/C=C1\\CCO1",
   "barrier": 3.54,
   "reaction_energy": -0.13
  },
  {
   "product": "C=O.CC#CPNC",
   "barrier": 4.17,
   "reaction_energy": 0.83,
   "type": "loss of formaldehyde"
  }
 ]
}